Computed reactions, easiest found (gas phase, electronic energies; products apart; from a machine-learned potential)

Reactions of CC1=CC(F)C(=O)C1
→ C=C(C)/C=C\F.[C-]#[O+]: activation energy 222 ± 3 kJ/mol   ΔE = +83 ± 2 kJ/mol
→ CC1=CC(=O)C=C1.F: activation energy 231 ± 2 kJ/mol   ΔE = +43 ± 2 kJ/mol
→ C=C(C)/C=C(/F)C=O: activation energy 266 ± 2 kJ/mol   ΔE = +87 ± 2 kJ/mol
→ CC(/C=C\F)=C/C=O: activation energy 313 ± 9 kJ/mol   ΔE = +74 ± 2 kJ/mol
→ C=C1C[C@]2(O)[C@H](F)[C@H]12: activation energy 318 ± 2 kJ/mol   ΔE = +189 ± 2 kJ/mol
→ C=C1C[C@@]2(O)[C@H](F)[C@@H]12: activation energy 335 ± 3 kJ/mol   ΔE = +201 ± 2 kJ/mol
→ CC1=CC(F)=C(O)C1: activation energy 354 ± 2 kJ/mol   ΔE = +38 ± 2 kJ/mol